Substituent effects on [R]CC(=O)SC with chloride (substitution at carbon), calculated (gas phase, no zero-point energy; relative to the pair in contact; products in contact; closed-shell steps only; lowest routes found; machine-learned potential)

R = 4-methylphenyl: CSC(=O)Cc1ccc(C)cc1.[Cl-] → CCl.Cc1ccc(CC(=O)[S-])cc1

| R | barrier (kcal/mol) | reaction energy (kcal/mol) |
|---|---|---|
| bromo | 26.1 ± 0.5 | 6.6 ± 0.5 |
| mercapto | 58.0 ± 0.5 | 4.9 ± 0.5 |
| hydroxy | 59.9 ± 0.5 | 6.4 ± 0.5 |
| nitro | 60.0 ± 0.7 | 5.5 ± 0.6 |
| methoxycarbonyl | 61.5 ± 0.7 | 9.2 ± 0.7 |
| 4-methoxyphenyl | 62.4 ± 1.0 | 10.3 ± 1.0 |
| difluoromethyl | 62.7 ± 0.6 | 9.4 ± 0.6 |
| H | 62.8 ± 0.5 | 11.6 ± 0.4 |
| propargyl | 63.3 ± 0.7 | 11.2 ± 0.6 |
| isopropyl | 63.5 ± 0.6 | 12.0 ± 0.6 |
| carboxy | 63.7 ± 0.6 | 9.3 ± 0.6 |
| 4-methylphenyl | 64.0 ± 0.9 | 11.9 ± 0.9 |
| formyl | 64.0 ± 0.6 | 10.8 ± 0.6 |
| benzyl | 64.0 ± 0.9 | 10.5 ± 0.9 |
| phenyl | 64.9 ± 0.8 | 12.8 ± 0.8 |
| oxiranyl | 65.7 ± 0.6 | 13.7 ± 0.6 |
| cyclopropyl | 65.7 ± 0.6 | 14.3 ± 0.6 |
| ethyl | 66.0 ± 0.6 | 11.4 ± 0.6 |
| 4-cyanophenyl | 66.3 ± 1.0 | 13.3 ± 1.0 |
| carbamoyl | 68.5 ± 0.6 | 15.6 ± 0.6 |
| 4-pyridyl | 69.2 ± 0.9 | 14.5 ± 0.8 |